Calculated reaction path (electronic energies, gas phase; ±0.5 kcal/mol)

C/C=C1\C=CC=[S+]1 → C[CH+][C@]12C=C[C@@H]1S2 (ring closure (ring of 3))

Start (Å)
C -0.1 0.1 -1.5
C 1.3 -0.1 -2.0
C -0.4 0.1 -0.1
C 0.5 -0.1 1.0
C -0.2 -0.0 2.2
C -1.6 0.2 2.0
S -2.0 0.3 0.4
H -0.9 0.3 -2.2
H 1.3 -0.9 -2.7
H 2.0 -0.2 -1.3
H 1.5 0.8 -2.6
H 1.5 -0.3 0.9
H 0.2 -0.1 3.2
H -2.4 0.3 2.7

Saddle point (Å), 71.4 kcal/mol above the start
C -0.2 0.3 -1.2
C 1.2 0.5 -1.8
C -0.4 -0.5 -0.1
C 0.5 -0.9 1.0
C -0.2 -0.4 2.1
C -1.4 0.2 1.4
S -2.2 -0.8 0.3
H -1.0 0.8 -1.7
H 1.2 0.1 -2.8
H 2.0 0.1 -1.1
H 1.3 1.6 -1.9
H 1.4 -1.5 0.9
H 0.1 -0.4 3.1
H -1.7 1.2 1.6

Product (Å), +70.0 kcal/mol from the start
C -0.2 0.4 -1.1
C 1.1 0.6 -1.7
C -0.4 -0.5 -0.1
C 0.5 -1.0 1.0
C -0.1 -0.5 2.0
C -1.3 0.2 1.3
S -2.2 -0.9 0.3
H -1.1 0.9 -1.5
H 1.2 0.2 -2.7
H 1.9 0.2 -1.1
H 1.3 1.7 -1.8
H 1.4 -1.7 0.9
H 0.1 -0.4 3.1
H -1.5 1.2 1.3

Bond lengths, start to saddle to product (Å; atoms in order): C3–C6 2.44, 1.93, 1.71